Isomers by computed energy, kJ/mol (electronic energies, gas phase; best shapes found; from a machine-learned potential, ±3 kJ/mol)

C#CC(=C=CC)C/C=C/C  0
C#C[C@@]1(C#CC)C[C@@H]1CC  23
C#CC(=C=C=C)C(C)CC  26
C=C1[C@]2(CC)C[C@]12C#CC  50

---

CCCC(=C\SS)/N=C/F  0
CCCC(=C/SS)/N=C\F  1
CCCC(=C/S)/N=C(/F)S  5
CCC/C(C=S)=N/C(F)S  53
CCCC(=C/SF)/N=C/S  71

---

C=C(C)C(=O)[C@@H](C)[C@H](C)Cl  0
C[C@@H]1C(=O)C(C)(C)[C@@]1(C)Cl  1
C[C@H](Cl)[C@H](C)C(O)=C1CC1  122

---

CC(O)c1cnc[nH]1  0
CC(O)C1=NCN=C1  58
C/C(O)=C1/C=NCN1  98
C[C@@H]1O[C@H]2NCN=C12  222